Lowest calculated barriers found (electronic energies, gas phase; reactants and products apart; closed-shell steps only; machine-learned potential, ±0.6 kcal/mol)

C=C1CSC1.CB(C)N

| product | barrier (kcal/mol) | reaction energy (kcal/mol) |
|---|---|---|
| C=C1C[NH2+][B-](C)(C)SC1 | 56 | -20 |
| C.C=C1CSC1B(C)N | 58 | -6 |
| CB(C)NC1(C)CSC1 | 73 | -20 |
| CB(N)CCC1CSC1 | 89 | -22 |